Easiest reactions found, calculated (gas phase, no zero-point energy; products apart; closed-shell steps only; ±3 kJ/mol)

Start: C=C=NC#CC(=C)C
  C=C1CC(C)=C=C=N1   reaction energy 62 kJ/mol; barrier 282 kJ/mol  (ring closure (ring of 6))
  C=CN=C=C1CC1=C   reaction energy 45 kJ/mol; barrier 309 kJ/mol

Start: CCP(C)C#CC(C)S
  C=C.CP=C=CC(C)S   reaction energy 121 kJ/mol; barrier 212 kJ/mol  (loss of ethylene)
  CCP(C)/C=C1/SC1C   reaction energy -35 kJ/mol; barrier 245 kJ/mol
  C.CCP=C=C=C(C)S   reaction energy 100 kJ/mol; barrier 354 kJ/mol  (loss of methane)
  C#CC(C)S.C/C=P\C   reaction energy 145 kJ/mol; barrier 396 kJ/mol